Calculated reactions, lowest barriers found (gas phase, electronic energies; products apart; closed-shell steps only; from a machine-learned potential, ±1.3 kcal/mol)

OCc1cccc(Cc2ccc(C(F)(F)F)cc2)c1

| product | reaction energy (kcal/mol) | barrier (kcal/mol) | kind |
|---|---|---|---|
| C=O.FC(F)(F)c1ccc(Cc2ccccc2)cc1 | 19.5 | 90.7 | loss of formaldehyde |